Substituent effects on [R]c1ccccn1 with hydrogen chloride (addition), calculated (gas phase, electronic energies; relative to separate molecules; lowest routes found; machine-learned potential, ±0.7 kcal/mol)

R = acetamido: CC(=O)Nc1ccccn1.Cl → CC(=O)NC1(Cl)C=CCC=N1

barrier, kcal/mol
CC(=O)Nc1ccccn1.Cl → CC(=O)NC1(Cl)C=CCC=N1: 36
CC(=O)Cc1ccccn1.Cl → CC(=O)CC1(Cl)C=CCC=N1: 41
Cl.Sc1ccccn1 → SC1(Cl)C=CCC=N1: 41
Cl.[SiH3]c1ccccn1 → [SiH3]C1(Cl)C=CCC=N1: 42
Cl.FCc1ccccn1 → FCC1(Cl)C=CCC=N1: 43
Cl.Clc1ccccn1 → ClC1(Cl)C=CCC=N1: 46
COC(=O)c1ccccn1.Cl → COC(=O)C1(Cl)C=CCC=N1: 47